[1,3] hydrogen shift, calculated barrier (electronic energies, gas phase; closed-shell steps only)

barrier in kJ/mol
- OC1=C2CCC=C(CC1)O2 → O=C1CCC2=CCCC1O2: 208 ± 2
- CCOC(C)N/C(N)=N/CCl → CCOC(C)[NH2+]C(=N)[N-]CCl: 212 ± 3
- CC(=O)/C=C\C(C)N → C=C(O)/C=C\C(C)N: 284 ± 2
- CC(=O)OC(C)O → C=C(O)OC(C)O: 323 ± 1